Calculated reactions, lowest barriers found (gas phase, electronic energies; relative to separate molecules; products apart, ions in contact; closed-shell steps only)

**C=NC/C(CN=N)=N\C**
* C=NCC(=C)NC.N#N, activation energy 40 ± 3 kJ/mol, ΔE -237 ± 3 kJ/mol  (loss of nitrogen)
* C=NC/C([CH-][NH+]=N)=N\C, activation energy 204 ± 3 kJ/mol, ΔE 21 ± 3 kJ/mol

* * *

**S[C@]12C[C@H](CO1)SN=N2**
* N#N.S[C@]12C[C@H](CO1)S2, activation energy 56 ± 4 kJ/mol, ΔE -136 ± 3 kJ/mol  (loss of nitrogen)
* [S-][C@]12C[C@H](CO1)SN=[NH+]2, activation energy 120 ± 3 kJ/mol, ΔE 81 ± 3 kJ/mol  ([1,3] hydrogen shift)
* OCC1CC(=S)N=NS1, activation energy 170 ± 3 kJ/mol, ΔE 28 ± 3 kJ/mol
* O=CC1CC(S)=NNS1, activation energy 250 ± 3 kJ/mol, ΔE -13 ± 3 kJ/mol

* * *

**CC(=C=O)B1CC1**
* CC1=[B-](C#[O+])CC1, activation energy 189 ± 3 kJ/mol, ΔE 19 ± 2 kJ/mol
* C=CBC(C)=C=O, activation energy 199 ± 2 kJ/mol, ΔE -52 ± 2 kJ/mol
* C=C(C=O)B1CC1, activation energy 329 ± 2 kJ/mol, ΔE 61 ± 2 kJ/mol  ([1,3] hydrogen shift)

* * *

**C[C@H]1N=CC[C@]1(C)N=S**
* CC1=N[C@H]2C[C@]1(C)NS2, activation energy 135 ± 9 kJ/mol, ΔE -99 ± 9 kJ/mol
* C=C/N=C\C/C(C)=N/S, activation energy 146 ± 9 kJ/mol, ΔE 10 ± 9 kJ/mol
* C[C@H]1N2C=C[C@]1(C)NS2, activation energy 156 ± 9 kJ/mol, ΔE -6 ± 9 kJ/mol

* * *

**CC=C=C(Br)/C=C/N**
* C/C=C1/C(Br)=CC1N, activation energy 119 ± 2 kJ/mol, ΔE -3 ± 2 kJ/mol  (ring closure (ring of 4))
* C=CC1=C(Br)C1CN, activation energy 263 ± 2 kJ/mol, ΔE 105 ± 2 kJ/mol
* CCC1=C(Br)C1C=N, activation energy 270 ± 2 kJ/mol, ΔE 77 ± 2 kJ/mol
* CC=C=C(Br)CC=N, activation energy 274 ± 2 kJ/mol, ΔE 12 ± 2 kJ/mol  ([1,3] hydrogen shift)

* * *

**CCP(O)CS.O/C=C/C(O)Cl**
* CCP(O)CS[C@H](O)C[C@@H](O)Cl, activation energy 189 ± 4 kJ/mol, ΔE -117 ± 4 kJ/mol  (addition)

* * *

**C=CC(C)(N)C(=C)C**
* C=C1C[C@H](C)[C@]1(C)N, activation energy 293 ± 9 kJ/mol, ΔE 2 ± 2 kJ/mol
* C=CC(=C)C(=C)C.N, activation energy 309 ± 2 kJ/mol, ΔE 49 ± 2 kJ/mol  (loss of ammonia)
* C=C[C@]1(C)C[C@]1(C)N, activation energy 360 ± 9 kJ/mol, ΔE 19 ± 2 kJ/mol
* C=CC.C=CC(C)=N, activation energy 413 ± 2 kJ/mol, ΔE 61 ± 2 kJ/mol  (loss of propene)

* * *

**C1=C2C[SiH]2O1.C1OC2(CN2)P1**
* C=C=C[O+]=[SiH-].C=O.P=C1CN1, activation energy 161 ± 9 kJ/mol, ΔE 27 ± 9 kJ/mol  (loss of formaldehyde)

* * *

**C=CC1=C(C)CCC1**
* C=C1CCC/C1=C/C, activation energy 174 ± 2 kJ/mol, ΔE 22 ± 1 kJ/mol  ([1,5] hydrogen shift)
* C=CC1(C(=C)C)CC1, activation energy 310 ± 9 kJ/mol, ΔE 122 ± 1 kJ/mol  ([1,3] shift of a group)
* C/C=C1/CCC=C1C, activation energy 339 ± 2 kJ/mol, ΔE 5 ± 1 kJ/mol  ([1,5] hydrogen shift)

* * *

**C=C=CCSCCO**
* C=CC=C.OCC=S, activation energy 169 ± 2 kJ/mol, ΔE 37 ± 2 kJ/mol  (loss of butadiene)
* C=C1CCSCCO1, activation energy 231 ± 3 kJ/mol, ΔE -93 ± 2 kJ/mol
* C#CC=C.OCCS, activation energy 271 ± 2 kJ/mol, ΔE 99 ± 2 kJ/mol
* C=C=CCSC.C=O, activation energy 433 ± 2 kJ/mol, ΔE 87 ± 2 kJ/mol  (loss of formaldehyde)

* * *

**CC[C@](C)(CN)[Si@H](N)CO**
* CC[C@](C)(CN)C[Si@H](N)O, activation energy 268 ± 3 kJ/mol, ΔE -205 ± 3 kJ/mol
* C=N.CC[C@@H](C)[Si@H](N)CO, activation energy 430 ± 3 kJ/mol, ΔE 94 ± 3 kJ/mol

* * *

**CC(=C=S)C#N.CC(O)C(=O)F**
* C/C(C#N)=C\[S-].CC(=[OH+])C(=O)F, activation energy 101 ± 4 kJ/mol, ΔE 100 ± 9 kJ/mol  (hydrogen transfer between molecules)
* C[C@H](O[C@](C)(C#N)C=S)C(=O)F, activation energy 269 ± 4 kJ/mol, ΔE -38 ± 4 kJ/mol  (addition)
* CC(=C=N)C(=S)CC(O)C(=O)F, activation energy 285 ± 4 kJ/mol, ΔE -34 ± 4 kJ/mol  (addition)